Computed reactions and their energies (electronic energies, gas phase; reactants and products apart; closed-shell steps only; ±0.7 kcal/mol)

From CC(C)C(CCF)C(C)(C)C

| product | reaction energy (kcal/mol) | kind |
|---|---|---|
| C=CC(C(C)C)C(C)(C)C.F | +12 | loss of hydrogen fluoride |
| CC(C)=CC(C)(C)C.CCF | +16 |  |

From CNC(=O)Cc1ccncc1

| product | reaction energy (kcal/mol) | kind |
|---|---|---|
| C/N=C(/O)Cc1ccncc1 | +14 | [1,3] hydrogen shift |
| C=C1C=CN=CC1.CN=C=O | +49 |  |
| CN.O=C=Cc1ccncc1 | +40 | loss of methylamine |
| CN=C=O.Cc1ccncc1 | +18 |  |

From O=c1cc(CO)[nH]c(=O)[nH]1

| product | reaction energy (kcal/mol) | kind |
|---|---|---|
| O=c1nc(O)cc(CO)[nH]1 | +12 | [1,3] hydrogen shift |
| O=c1cc(CO)nc(O)[nH]1 | +11 | [1,3] hydrogen shift |
| O=CC1CC(=O)NC(=O)N1 | +3 |  |
| O=C1CC(CO)=[NH+]C([O-])=N1 | +41 | hydrogen shift |
| O=C1C=C(CO)N=C([O-])[NH2+]1 | +44 | hydrogen shift |
| C=O.O=c1cc[nH]c(=O)[nH]1 | +22 | loss of formaldehyde |
| NC(=O)N/C(C=C=O)=C\O | +38 |  |
| N=C(O)/C=C(/CO)N=C=O | +38 |  |

From CC(C)C=C=O.CCCSC=N

| product | reaction energy (kcal/mol) | kind |
|---|---|---|
| CCCSC(N)OC#CC(C)C | +17 | addition |
| CCC(C(=O)CSC=N)C(C)C | -25 |  |

From C=C(C)C(S)S.N#CC1=C(N)N1

| product | reaction energy (kcal/mol) | kind |
|---|---|---|
| CC(C)(C(S)S)C1(C#N)N=C1N | -62 | addition |
| C=C(C)C(S)S.N#CC1=NC1N | -22 |  |

From CS[C@]1(F)[C@H](C)O[C@@H]1C

| product | reaction energy (kcal/mol) | kind |
|---|---|---|
| CSC1=C(C)OC1C.F | +13 | loss of hydrogen fluoride |
| C=C[C@@](F)(SC)[C@@H](C)O | -5 |  |
| C/C=C(/F)SC.CC=O | +12 | retro-[2+2] cycloaddition |

From C=CCC(=O)NCS(C)(=O)=O

| product | reaction energy (kcal/mol) | kind |
|---|---|---|
| C=CCC(=O)NC=S(C)(=O)O | +43 | [1,3] hydrogen shift |
| C=CCC1(O)NCS(=C)(=O)O1 | +57 |  |
| C=CC.CS(=O)(=O)CN=C=O | +21 | loss of propene |

From COC(=O)OC(=N)O

| product | reaction energy (kcal/mol) | kind |
|---|---|---|
| COC(=O)O.N=C=O | -5 | loss of isocyanic acid |
| COC(=O)O.N#CO | +20 |  |
| COC(=O)OC(N)=O | -16 | [1,3] hydrogen shift |

From CC/C=C/[C@@H]1C[C@@]1(C)Cl

| product | reaction energy (kcal/mol) | kind |
|---|---|---|
| C=C(Cl)C/C=C/CCC | -5 |  |
| C=C(Cl)C(C)/C=C/CC | -5 |  |

From O=C[C@@]12[BH2-][O+]1C[C@@H]([SiH3])C=N2

| product | reaction energy (kcal/mol) | kind |
|---|---|---|
| O=CC1=NCC([SiH3])C=[O+][BH2-]1 | -10 |  |

From COc1ccc(CNC(C)=O)cc1

| product | reaction energy (kcal/mol) | kind |
|---|---|---|
| C=C1C=CC(OC)=CC1OC(C)=N | +43 | [3,3] sigmatropic shift |
| COC1=C[C@@H]2OC(C)=NC[C@H]2C=C1 | +35 |  |

From O=c1cc(O)[nH]c(=O)[nH]1

| product | reaction energy (kcal/mol) | kind |
|---|---|---|
| O=c1nc(O)cc(O)[nH]1 | +11 | [1,3] hydrogen shift |
| O=C1CC(=O)NC(=O)N1 | -9 | [1,3] hydrogen shift |
| O=C1C=C([O-])[NH2+]C(=O)N1 | +32 | [1,3] hydrogen shift |
| N=C(O)C=C=O.N=C=O | +50 | retro-[4+2] cycloaddition |
| O=c1cc([OH2+])nc([O-])[nH]1 | +63 | [1,3] hydrogen shift |
| O=C1CC(O)=NC(=O)N1 | +4 |  |